Easiest reactions found, calculated (electronic energies, gas phase; reactants and products apart; machine-learned potential)

CC(Br)=C=C(C)Br
- Br.C=C(Br)C#CC: ΔE 20 ± 1 kcal/mol   barrier 44 ± 1 kcal/mol  (loss of hydrogen bromide)
- CC1=C(Br)C1(C)Br: ΔE 13 ± 1 kcal/mol   barrier 57 ± 2 kcal/mol
- C=C(Br)/C=C(\C)Br: ΔE -11 ± 1 kcal/mol   barrier 68 ± 1 kcal/mol  ([1,3] hydrogen shift)

C/C=C1\CB1C.OCCN=C=S
- CB1C=C1C(C)S/C=N/CCO: ΔE -20 ± 1 kcal/mol   barrier 33 ± 1 kcal/mol  (addition)
- CB1C[C@H]1[C@H](C)OCCN=C=S: ΔE -22 ± 1 kcal/mol   barrier 42 ± 1 kcal/mol  (addition)

C=CC(F)(Br)N=C=CC
- CC(C#N)C/C=C(\F)Br: ΔE -28 ± 1 kcal/mol   barrier 26 ± 1 kcal/mol  ([3,3] sigmatropic shift)
- Br.C=C/C(F)=N/C#CC: ΔE 14 ± 1 kcal/mol   barrier 39 ± 1 kcal/mol  (loss of hydrogen bromide)
- C=C=C(F)Br.CCC#N: ΔE 14 ± 1 kcal/mol   barrier 56 ± 1 kcal/mol
- C=C/C(Br)=N/C#CC.F: ΔE 11 ± 1 kcal/mol   barrier 64 ± 1 kcal/mol  (loss of hydrogen fluoride)